Lowest calculated barriers found (gas phase, electronic energies; products apart; closed-shell steps only; machine-learned potential, ±2 kJ/mol)

Reactant: CSC(C)NNCO
Product: C=O.CSC(C)NN
Reaction energy: 75 kJ/mol
Barrier: 195 kJ/mol

Reactant: CSC(C)NNCO
Product: C/C=N/NCO.CS
Reaction energy: 46 kJ/mol
Barrier: 207 kJ/mol

Reactant: CSC(C)NNCO
Product: C=NNC(C)SC.O
Reaction energy: 26 kJ/mol
Barrier: 260 kJ/mol

Reactant: CSC(C)NNCO
Product: CS[C-](C)N[NH2+]CO
Reaction energy: 277 kJ/mol
Barrier: 281 kJ/mol